Computed reactions, easiest found (electronic energies, gas phase; reactants and products apart; closed-shell steps only)

reaction, barrier, reaction energy (kcal/mol)
FC1CON1.SC1=CSC1 -> F[C@@H]1CON1[C@H]1SC[C@@H]1S | 42 ± 1 | -27 ± 1
FC1CON1.SC1=CSC1 -> FC1CON1C1(S)CSC1 | 51 ± 1 | -25 ± 1
CNC(F)(F)C(C)(C)C -> C/N=C(\F)C(C)(C)C.F | 42 ± 1 | 13 ± 1
CNC(F)(F)C(C)(C)C -> C/N=C(/F)C(C)(C)C.F | 52 ± 1 | 21 ± 1
CNC(F)(F)C(C)(C)C -> C=NC(F)(F)C(C)(C)C.[H][H] | 103 ± 1 | 37 ± 1
CNC(F)(F)C(C)(C)C -> CC(C)C.CN=C(F)F | 108 ± 1 | 26 ± 1
CNC(F)(F)C(C)(C)C -> CN1CC(C)(C)C1(F)F.[H][H] | 115 ± 2 | 41 ± 1
PC1=NCC1 -> C=NC(=C)P | 35 ± 1 | -3 ± 1
PC1=NCC1 -> P=C1CCN1 | 47 ± 1 | -4 ± 1
PC1=NCC1 -> C=C.N#CP | 51 ± 2 | -3 ± 1
PC1=NCC1 -> P=C1CC=N1.[H][H] | 70 ± 1 | 35 ± 1
PC1=NCC1 -> CCN=C=P | 78 ± 1 | -11 ± 1
CC[C@@H](F)[C@H](N)O -> CCC(F)C=O.N | 43 ± 1 | 14 ± 1
CC[C@@H](F)[C@H](N)O -> CCC(F)C=N.O | 60 ± 1 | 16 ± 1
CC[C@@H](F)[C@H](N)O -> CC/C(F)=C/N.O | 63 ± 1 | 16 ± 1
CC[C@@H](F)[C@H](N)O -> CCCC(N)=O.F | 66 ± 1 | -12 ± 1
CC[C@@H](F)[C@H](N)O -> CC/C=C(/N)O.F | 70 ± 1 | 12 ± 1
CC[C@@H](F)[C@H](N)O -> CCC(F)C(N)=O.[H][H] | 79 ± 1 | 9 ± 1
NCNC(=O)CNP -> C=N.N=C(O)CNP | 41 ± 1 | 33 ± 1
NCNC(=O)CNP -> NC/N=C(\O)CNP | 51 ± 1 | 12 ± 1
NCNC(=O)CNP -> [NH3+]C/N=C(\[O-])CNP | 53 ± 1 | 43 ± 1
NCNC(=O)CNP -> NCN.O=C1CNP1 | 62 ± 1 | 38 ± 1
NCNC(=O)CNP -> OC1(CNP)NCN1 | 72 ± 1 | 32 ± 1
NCNC(=O)CNP -> NCNPNCC=O | 80 ± 1 | 10 ± 1
NCNC(=O)CNP -> CNP.NCN=C=O | 91 ± 1 | 21 ± 1
NCNC(=O)CNP -> N=CN.O[C]CNP | 106 ± 1 | 78 ± 1
C=C1CNC(OC)C1 -> C=C1CC=NC1.CO | 53 ± 1 | 13 ± 1
C=C1CNC(OC)C1 -> C=C(C)C/N=C/OC | 70 ± 1 | 2 ± 1
C=C1CNC(OC)C1 -> C=C(C=N)CCOC | 85 ± 2 | 7 ± 1
C=C1CNC(OC)C1 -> CO[C@@H]1C[C@@]2(C)CN12 | 92 ± 1 | 25 ± 1